Isomers, calculated energies in kcal/mol (electronic energies, gas phase; best shapes found; from a machine-learned potential, ±0.6 kcal/mol)

| isomer | energy |
|---|---|
| CBC(C)(CN)C(=O)Br | 0 |
| CBC(C)(NC)C(=O)Br | 6 |
| C[BH-]1C(C)=C(Br)O[NH+]1C | 34 |
| CB/C(C)=C(/Br)ONC | 56 |

| isomer | energy |
|---|---|
| C=C1COC(C)C12CC2 | 0 |
| C=C(CCC=O)C1CC1 | 1 |
| CC1CC(=C2CC2)CO1 | 10 |
| C=CCC(=C)COC=C | 13 |
| C=COCC(=C)C1CC1 | 18 |

| isomer | energy |
|---|---|
| C=CC1C=C(Br)COC1 | 0 |
| C=CC(C=O)CC(=C)Br | 3 |
| C=C/C=C/OCC(=C)Br | 15 |
| C=C(Br)[C@@H]1O[C@H]1/C=C\C | 19 |
| C=C(Br)COC1C=CC1 | 28 |

| isomer | energy |
|---|---|
| C=C([SiH3])CC(Br)C=O | 0 |
| C=C1COC(CBr)[SiH2]1 | 1 |
| [SiH2]=C1COC(CBr)C1 | 18 |
| C=C([SiH3])CO/C=C/Br | 19 |

| isomer | energy |
|---|---|
| C=C(C)C(C)(C)OC | 0 |
| C/C=C/C(C)(C)OC | 0 |
| C=CCC(C)(C)OC | 2 |
| COCCC=C(C)C | 3 |
| COC(C)(C)C1CC1 | 8 |

| isomer | energy |
|---|---|
| C=C(C#N)CC(C=O)C(F)(F)F | 0 |
| C=C(C#N)CO/C=C\C(F)(F)F | 20 |
| N=C=C1CO/C(=C\C(F)(F)F)C1 | 24 |